Calculated reactions, lowest barriers found (gas phase, no zero-point energy; reactants and products apart; closed-shell steps only; machine-learned potential)

Start: CO[C@H](S)[C@H](C)O
  CC(O)C=S.CO   activation energy 39.2 ± 0.5 kcal/mol, reaction energy +16.9 ± 0.5 kcal/mol  (loss of methanol)
  C=CC(S)OC.O   activation energy 71.5 ± 0.5 kcal/mol, reaction energy +16.7 ± 0.5 kcal/mol  (loss of water)
  C/C(O)=C/S.CO   activation energy 73.3 ± 0.5 kcal/mol, reaction energy +10.2 ± 0.5 kcal/mol  (loss of methanol)
  COCC(C)(O)S   activation energy 82.6 ± 0.5 kcal/mol, reaction energy -0.5 ± 0.5 kcal/mol
  C.COC(S)C=O   activation energy 91.4 ± 0.5 kcal/mol, reaction energy +15.8 ± 0.5 kcal/mol  (loss of methane)

* * *

Start: CC(=O)[C@](C)(C=O)[C@@H](C)N
  C/C(O)=C(/C)C=O.CC=N   activation energy 31.9 ± 0.7 kcal/mol, reaction energy +21.1 ± 0.7 kcal/mol
  C=C(O)[C@](C)(C=O)[C@@H](C)N   activation energy 70.6 ± 0.7 kcal/mol, reaction energy +11.8 ± 0.7 kcal/mol  ([1,3] hydrogen shift)

* * *

Start: CC(C)(C)[C@H]1C=CCC[C@H]1C(F)(F)F
  C=C/C=C/C(C)(C)C.C=CC(F)(F)F   activation energy 71.0 ± 2.2 kcal/mol, reaction energy +37.8 ± 1.0 kcal/mol  (retro-[4+2] cycloaddition)

* * *

Start: NC(=O)/N=C/F.SC1C=CN1
  N=C(/N=C/F)O[C@H]1C[C@H](S)N1   activation energy 36.1 ± 0.8 kcal/mol, reaction energy -11.4 ± 0.8 kcal/mol  (addition)
  N/C(O)=N/[C@H](F)[C@]1(S)C=CN1   activation energy 44.2 ± 0.8 kcal/mol, reaction energy -12.0 ± 0.8 kcal/mol  (addition)
  NC(=O)N(CF)[C@H]1C=N[C@@H]1S   activation energy 44.3 ± 0.8 kcal/mol, reaction energy -25.5 ± 0.8 kcal/mol  (addition)

* * *

Start: CC(=O)NC1C=CCCC1
  C1=CCCC=C1.CC(=N)O   activation energy 61.7 ± 0.7 kcal/mol, reaction energy +29.5 ± 0.7 kcal/mol
  C=C(O)NC1C=CCCC1   activation energy 67.0 ± 0.7 kcal/mol, reaction energy +26.3 ± 0.7 kcal/mol  ([1,3] hydrogen shift)
  C=C1N[C@H]2CCCC[C@H]2O1   activation energy 68.5 ± 0.8 kcal/mol, reaction energy +14.5 ± 0.7 kcal/mol
  C1=CCCC=C1.CC(N)=O   activation energy 70.4 ± 0.7 kcal/mol, reaction energy +18.9 ± 0.7 kcal/mol
  C=C([O-])[NH2+]C1C=CCCC1   activation energy 75.4 ± 0.7 kcal/mol, reaction energy +42.6 ± 0.7 kcal/mol  ([1,3] hydrogen shift)
  CC(=O)N1[C@H]2CCCC[C@H]21   activation energy 75.6 ± 0.7 kcal/mol, reaction energy +18.0 ± 0.7 kcal/mol
  C=CCCC/C=N/C(C)=O   activation energy 84.9 ± 2.2 kcal/mol, reaction energy +28.3 ± 0.7 kcal/mol
  C.O=C=NC1C=CCCC1   activation energy 86.6 ± 0.7 kcal/mol, reaction energy +16.2 ± 0.7 kcal/mol  (loss of methane)
  CCC/C=C\C=N\C(C)=O   activation energy 98.5 ± 0.7 kcal/mol, reaction energy +23.5 ± 0.7 kcal/mol
  CCC/C=C\C=N/C(C)=O   activation energy 101.9 ± 0.7 kcal/mol, reaction energy +25.1 ± 0.7 kcal/mol

* * *

Start: C=CO[C@]1(C)CCO[C@H]1N
  C=C1CCOC1N.CC=O   activation energy 46.9 ± 0.8 kcal/mol, reaction energy +8.0 ± 0.7 kcal/mol  (loss of acetaldehyde)
  C=COC(C)(C=N)CCO   activation energy 59.9 ± 0.7 kcal/mol, reaction energy +10.6 ± 0.7 kcal/mol
  C[C@@]12CCO[C@H]1NCCO2   activation energy 77.1 ± 0.7 kcal/mol, reaction energy -3.2 ± 0.7 kcal/mol
  C#C.C[C@@]1(O)CCO[C@H]1N   activation energy 82.9 ± 0.7 kcal/mol, reaction energy +30.7 ± 0.7 kcal/mol  (loss of acetylene)
  C[C@@H]1C[C@]2(CCO[C@H]2N)O1   activation energy 95.1 ± 0.7 kcal/mol, reaction energy -1.7 ± 0.7 kcal/mol
  C=COC(C)CCOC=N   activation energy 102.0 ± 0.7 kcal/mol, reaction energy +7.0 ± 0.7 kcal/mol